Computed activation energies (gas phase, no zero-point energy; relative to separate molecules; closed-shell steps only; from a machine-learned potential, ±0.8 kcal/mol)

reactant: C=C1CONC1CN
product: C=N.CC1=CNOC1
barrier: 55.0 kcal/mol


reactant: C/N=C1/[C@@H]2C[C@H]12.CC(N)(F)C=S
product: CN(SC[C@@](C)(N)F)C1=C2C[C@@H]21
barrier: 37.5 kcal/mol